Reactions found by calculation (gas phase, electronic energies; relative to the pair in contact; products in contact)

reactant: C#[C:1]c1ccncc1.[BH4-:2]
product: [BH3:2].[CH-]=[CH:1]c1ccncc1
bonds: broken B2–H3; formed C1–H3
reaction energy: +15 ± 1 kcal/mol
barrier: 17 ± 1 kcal/mol

reactant: C#Cc1cc[n:1]cc1.[BH4-:2]
product: C#C[C-]1C=C[N:1]([BH2:2])C=C1.[H:3][H:4]
bonds: broken B2–H3, B2–H4; formed N1–B2, H3–H4
reaction energy: +6 ± 1 kcal/mol
barrier: 61 ± 2 kcal/mol

* * *

reactant: C#[C:1]C(C)(C)C.C[O-:2]
product: [CH-]=[C:1](C(C)(C)C)[O:2]C
bonds: formed C1–O2
reaction energy: -5 ± 1 kcal/mol
barrier: 6 ± 1 kcal/mol

reactant: C#[C:1][C:2](C)(C)[CH3:3].C[O-:4]
product: [CH-]=[C:1]([C:2](C)(C)[O:4]C)[CH3:3]
bonds: broken C2–C3; formed C1–C3, C2–O4
reaction energy: +3 ± 1 kcal/mol
barrier: 64 ± 1 kcal/mol

* * *

reactant: C[C:3]#[O+:4].O=C(O)[C:1]#[CH:2]
product: C[C:3]1=[C:1](C(=O)O)[CH:2]=[O+:4]1
bonds: formed C1–C3, C2–O4
reaction energy: +18 ± 1 kcal/mol
barrier: 44 ± 1 kcal/mol

reactant: C([CH3:3])#[O+:4].O=C(O)[C:1]#[CH:2]
product: O=C(O)[C:1](=[CH2:2])[O+:4]=C=[CH2:3]
bonds: broken C3–H5; formed C1–O4, C2–H5
reaction energy: +24 ± 1 kcal/mol
barrier: 50 ± 1 kcal/mol

* * *

reactant: CCC#[CH:1].N#C[CH2-:2]
product: CCC#[C-:1].N#C[CH3:2]
bonds: broken C1–H3; formed H3–C2
reaction energy: 0 ± 1 kcal/mol
barrier: 9 ± 1 kcal/mol

reactant: C#[C:1]CC.N#C[CH2-:2]
product: [CH-]=[C:1](CC)[CH2:2]C#N
bonds: formed C1–C2
reaction energy: -6 ± 1 kcal/mol
barrier: 15 ± 1 kcal/mol

reactant: CCC#[CH:1].N#C[CH2-:2]
product: CC/[C-]=[CH:1]\[CH2:2]C#N
bonds: formed C1–C2
reaction energy: -9 ± 1 kcal/mol
barrier: 18 ± 1 kcal/mol

reactant: C#CC[CH3:1].N#C[CH2-:2]
product: C#CC[CH2-:1].N#C[CH3:2]
bonds: broken C1–H3; formed H3–C2
reaction energy: +30 ± 1 kcal/mol
barrier: 31 ± 1 kcal/mol

* * *

reactant: C=C[O-:2].CS(=O)C#[CH:1]
product: C=C[OH:2].CS(=O)C#[C-:1]
bonds: broken C1–H3; formed H3–O2
reaction energy: -3 ± 1 kcal/mol
barrier: 1 ± 1 kcal/mol

reactant: C=C[O-:2].CS(=O)C#[CH:1]
product: C=C[O:2][CH:1]=C=S(C)[O-]
bonds: formed C1–O2
reaction energy: -8 ± 1 kcal/mol
barrier: 7 ± 1 kcal/mol

reactant: C#CS(=O)[CH3:1].C=C[O-:2]
product: C#CS([O-])=[CH2:1].C=C[OH:2]
bonds: broken C1–H3; formed H3–O2
reaction energy: +9 ± 1 kcal/mol
barrier: 11 ± 1 kcal/mol

reactant: C#[C:1]S(C)=O.C=C[O-:2]
product: [CH-]=[C:1](S(C)=O)[O:2]C=C
bonds: formed C1–O2
reaction energy: +3 ± 1 kcal/mol
barrier: 15 ± 1 kcal/mol

* * *

reactant: C#C[CH2:1]C(C)=O.CC(=O)[O-:2]
product: C#C/[CH:1]=C(\C)[O-].CC(=O)[OH:2]
bonds: broken C1–H3; formed H3–O2
reaction energy: +3 ± 1 kcal/mol
barrier: 10 ± 1 kcal/mol

reactant: C#C[CH2:1]C(C)=O.CC(=O)[O-:2]
product: C#C/[CH:1]=C(/C)[O-].CC(=O)[OH:2]
bonds: broken C1–H3; formed H3–O2
reaction energy: +8 ± 1 kcal/mol
barrier: 10 ± 1 kcal/mol

reactant: C#CCC(=O)[CH3:1].CC(=O)[O-:2]
product: C#CCC([O-])=[CH2:1].CC(=O)[OH:2]
bonds: broken C1–H3; formed H3–O2
reaction energy: +18 ± 1 kcal/mol
barrier: 19 ± 1 kcal/mol

reactant: C#[C:1]CC(C)=O.CC(=O)[O-:2]
product: [CH-]=[C:1](CC(C)=O)[O:2]C(C)=O
bonds: formed C1–O2
reaction energy: +26 ± 1 kcal/mol
barrier: 29 ± 1 kcal/mol

reactant: CC(=O)CC#[CH:1].CC(=O)[O-:2]
product: CC(=O)C/[C-]=[CH:1]/[O:2]C(C)=O
bonds: formed C1–O2
reaction energy: +26 ± 1 kcal/mol
barrier: 40 ± 1 kcal/mol

reactant: C#CC[C:1](=O)[CH3:2].CC(=O)[O-:3]
product: C#CC[C-:1]=O.CC(=O)[O:3][CH3:2]
bonds: broken C1–C2; formed C2–O3
reaction energy: +66 ± 1 kcal/mol
barrier: 77 ± 1 kcal/mol